Calculated reactions, lowest barriers found (gas phase, electronic energies; products apart)

reaction, reaction energy, barrier (kcal/mol)
OC1=C2CCC=C(CC1)O2>>O=C1CC[C@]23CCC[C@]12O3  -31 ± 1  43 ± 1
OC1=C2CCC=C(CC1)O2>>O=C1CCC2=CCCC1O2  -25 ± 1  50 ± 1
OC1=C2CCC=C(CC1)O2>>O[C@]12CC[C-]3[O+]=C1CC[C@@H]32  48 ± 2  64 ± 2
OC1=C2CCC=C(CC1)O2>>OC1=CC[C@]23CCC[C@]12O3  -17 ± 1  68 ± 1
OC1=C2CCC=C(CC1)O2>>C1=CCC2=CCCC=1O2.O  51 ± 1  85 ± 1
OC1=C2CCC=C(CC1)O2>>CCC1=CCCC(=C=O)O1  -8 ± 1  86 ± 1
C/C=C1\C[C@H]1[C@@H](C)S>>CCC1=C[C@H]1[C@@H](C)S  14 ± 1  54 ± 2
C/C=C1\C[C@H]1[C@@H](C)S>>CC=S.CCC1=CC1  39 ± 1  55 ± 1
C/C=C1\C[C@H]1[C@@H](C)S>>C=C/C(C)=C\C(C)S  -19 ± 1  59 ± 2
C/C=C1\C[C@H]1[C@@H](C)S>>C=CS.CCC1=CC1  41 ± 1  72 ± 1
C/C=C1\C[C@H]1[C@@H](C)S>>CC=C1CC1.CC=S  25 ± 1  78 ± 1
NC1C(F)=C1Cl>>N/C=C(\F)[C]Cl  -4 ± 1  12 ± 1
NC1C(F)=C1Cl>>N/C=C(/Cl)[C]F  -3 ± 1  20 ± 1